[1,3] shift of a group, calculated barrier (electronic energies, gas phase; from a machine-learned potential)

barrier in kJ/mol
CCC(=O)SC(N)CF>>CCC(=O)[NH2+]C([S-])CF  131 ± 3
ClC1(Cl)N=C2CC(CO2)O1>>ClC1=N[C@@]2(Cl)C[C@H](CO2)O1  142 ± 3
C[Si](C)(C)CS(=O)(=O)O>>C=S(=O)(O)O[Si](C)(C)C  159 ± 3
CC1CC(F)=C(NF)O1>>C[C@@H]1C[C@]1(F)C(=O)NF  222 ± 9